Computed barriers and reaction energies (electronic energies, gas phase; relative to separate molecules; closed-shell steps only; ±3 kJ/mol)

C[C:1](CC1=CCC1)=[O:2].[FH:3] → C[C:1](CC1=CCC1)([OH:2])[F:3] (addition): broken F3–H4; formed C1–F3, O2–H4; activation energy 130 kJ/mol, reaction energy -50 kJ/mol

CC(=O)C[C:2]1=[CH:1]CC1.[FH:3] → CC(=O)C[C:2]1([F:3])CC[CH2:1]1 (addition): broken F3–H4; formed C1–H4, C2–F3; activation energy 166 kJ/mol, reaction energy -86 kJ/mol

CC(=O)C[C:2]1=[CH:1]CC1.[FH:3] → CC(=O)C[C@@H:2]1CC[C@H:1]1[F:3] (addition): broken F3–H4; formed C1–F3, C2–H4; activation energy 190 kJ/mol, reaction energy -78 kJ/mol

* * *

C[CH:1]1C(=[NH:4])CS[CH2:3][S:2]1 → C/[CH:1]=C(\CS[CH:3]=[S:2])[NH2:4] (rearrangement): broken C1–S2, C3–H5; formed N4–H5; activation energy 188 kJ/mol, reaction energy 51 kJ/mol

N=C1CSC[S:3][CH:2]1[CH3:1] → N=C1CSC[S:3][CH2:1][CH2:2]1 (rearrangement): broken C1–H4, C2–S3; formed C1–S3, C2–H4; activation energy 408 kJ/mol, reaction energy 14 kJ/mol

C[CH:1]1SCSC[C:2]1=[NH:3] → C[CH2:1]SCSC[C:2]#[N:3] (rearrangement): broken C1–C2, N3–H4; formed C1–H4; activation energy 419 kJ/mol, reaction energy 13 kJ/mol

* * *

Fc1ncccc1S([CH3:1])=[O:2] → Fc1ncccc1[S+]([CH2-:1])[OH:2] ([1,3] hydrogen shift): broken C1–H3; formed O2–H3; activation energy 231 kJ/mol, reaction energy 135 kJ/mol

CS(c1cc[cH:1]nc1F)=[O:2] → C[S+]1[C-]2C=C[CH:1](N=C2F)[O:2]1 (ring closure (ring of 6)): formed C1–O2; activation energy 308 kJ/mol, reaction energy 279 kJ/mol

Fc1nc[cH:2][cH:1]c1S([CH3:3])=[O:4] → FC1=C2[S+]([CH2-:3])[O:4][CH:1]2[CH2:2]C=N1 (rearrangement): broken C3–H5; formed C1–O4, C2–H5; activation energy 496 kJ/mol, reaction energy 281 kJ/mol